Loss of methanol, calculated barrier and reaction energy (gas phase, electronic energies; products apart; closed-shell steps only)

barrier, reaction energy in eV
- COC(C)(S)SC(C)=S → CC(=S)SC(C)=S.CO: 1.84 ± 0.03, 0.55 ± 0.03
- COC(O)(N=N)OC → CO.COC(=O)N=N: 1.92 ± 0.02, 0.26 ± 0.02
- COC(C)(C[SiH3])C(C)C → C/C(=C/[SiH3])C(C)C.CO: 2.77 ± 0.03, 0.69 ± 0.03
- CO[C@@]1(C)NCN(N)C[C@@H]1N → C=C1NCN(N)CC1N.CO: 3.01 ± 0.03, 0.82 ± 0.03
- COC(C)(F)C(C)=S → C=C(F)C(C)=S.CO: 3.20 ± 0.02, 1.02 ± 0.02
- CO[C@@H]1CCCC[C@H]1N → CO.NC1C=CCCC1: 3.29 ± 0.03, 0.84 ± 0.03
- CO[C@@H]1CCCC[C@H]1N → CO.NC1=CCCCC1: 3.33 ± 0.03, 0.60 ± 0.03
- N[C@@H](CS)[C@@H](S)CO → CO.NC(C=S)CS: 3.49 ± 0.02, 1.23 ± 0.02
- CCCOP(OC)OC → CO.COP1CCCO1: 3.57 ± 0.03, 1.00 ± 0.03
- CCOP(OC)OC → CO.COP1OC1C: 3.62 ± 0.03, 1.96 ± 0.02
- NC(O)CO → CO.NC=O: 3.72 ± 0.02, 0.19 ± 0.02
- N#CCCC(N)(O)CO → CO.N#CCCC(N)=O: 3.82 ± 0.03, 0.11 ± 0.03